Calculated reactions, lowest barriers found (gas phase, electronic energies; reactants and products apart; closed-shell steps only)

# CO[C@H]1N[C@@H]1N.N#COC(=N)F
  CO[C@H]1N[C@@H]1NC(=N)OC(=N)F   activation energy 142 ± 4 kJ/mol   ΔE = -151 ± 4 kJ/mol


# N[C@H]1C[C@H]2CC[C@@H]1C2
  C1=C[C@@H]2CC[C@H]1C2.N   activation energy 311 ± 2 kJ/mol   ΔE = 80 ± 2 kJ/mol
  C[C@H]1CC[C@@H](C=N)C1   activation energy 392 ± 2 kJ/mol   ΔE = 29 ± 2 kJ/mol
  N=CCC1CCCC1   activation energy 402 ± 2 kJ/mol   ΔE = 36 ± 2 kJ/mol


# NCC(=O)CCNO
  NC/C(O)=C/CNO   activation energy 220 ± 2 kJ/mol   ΔE = 48 ± 2 kJ/mol
  N=CCC(=O)CN.O   activation energy 265 ± 2 kJ/mol   ΔE = -96 ± 2 kJ/mol
  NCC(=O)CNCO   activation energy 356 ± 4 kJ/mol   ΔE = -115 ± 2 kJ/mol
  CN.O=C1CCN1O   activation energy 387 ± 2 kJ/mol   ΔE = 80 ± 2 kJ/mol


# C=CC(=C)C(C)(CC)C(O)=S
  C=CC(=C)C(C)(CC)C(=O)S   activation energy 128 ± 3 kJ/mol   ΔE = -13 ± 3 kJ/mol
  C=C/C(C)=C(/C)CC.O=C=S   activation energy 177 ± 3 kJ/mol   ΔE = -51 ± 3 kJ/mol
  C=C1CCSC(=O)C1(C)CC   activation energy 231 ± 3 kJ/mol   ΔE = -84 ± 3 kJ/mol
  C=C1CCOC(=S)C1(C)CC   activation energy 294 ± 3 kJ/mol   ΔE = -18 ± 3 kJ/mol
  C=CC(=C)C(C)CC.O=C=S   activation energy 341 ± 3 kJ/mol   ΔE = -43 ± 3 kJ/mol


# C#CC(C=O)CCO
  C#C[C@H]1CCO[C@@H]1O   activation energy 159 ± 1 kJ/mol   ΔE = -34 ± 1 kJ/mol
  OCCc1ccoc1   activation energy 233 ± 1 kJ/mol   ΔE = -139 ± 1 kJ/mol
  C=C1OCCC1C=O   activation energy 239 ± 1 kJ/mol   ΔE = -119 ± 1 kJ/mol
  OCCC1=C=COC1   activation energy 245 ± 1 kJ/mol   ΔE = 116 ± 1 kJ/mol
  C#C/C=C/O.C=CO   activation energy 250 ± 1 kJ/mol   ΔE = 106 ± 1 kJ/mol
  C#CC(C=C)C=O.O   activation energy 300 ± 1 kJ/mol   ΔE = 57 ± 1 kJ/mol
  O=CC1C=COCC1   activation energy 336 ± 1 kJ/mol   ΔE = -121 ± 1 kJ/mol
  C#CC(C)C=O.C=O   activation energy 408 ± 2 kJ/mol   ΔE = 79 ± 1 kJ/mol


# C=C(C)CC(C=O)CN
  C=C(C)C/C=C/O.C=N   activation energy 182 ± 3 kJ/mol   ΔE = 128 ± 3 kJ/mol
  C=C(C)C[C@H]1CN[C@H]1O   activation energy 211 ± 3 kJ/mol   ΔE = 46 ± 3 kJ/mol
  C=C(C)CO/C=C\CN   activation energy 219 ± 3 kJ/mol   ΔE = 77 ± 3 kJ/mol
  CC1(C)CC(C=O)CN1   activation energy 237 ± 3 kJ/mol   ΔE = -55 ± 3 kJ/mol
  CC1COC=C(CN)C1   activation energy 272 ± 3 kJ/mol   ΔE = -25 ± 3 kJ/mol
  CC1=C[C@H](O)[C@H](CN)C1   activation energy 311 ± 3 kJ/mol   ΔE = -44 ± 3 kJ/mol
  C=C(C)CCC=O.C=N   activation energy 433 ± 3 kJ/mol   ΔE = 94 ± 3 kJ/mol